[3,3] sigmatropic shift: 6 computed examples (gas phase, electronic energies; ±3 kJ/mol)

barrier, reaction energy in kJ/mol
C=CC(C=C)N/C=C/c1ccc(C#N)cc1 | C=C/C=C/CC(C=N)c1ccc(C#N)cc1 | 152 | -35
C=C(CN)SC(=O)/C=C\S | NCC(=S)CC(S)C=C=O | 185 | 46
C=CC(N/C=C\[SiH3])C(=O)O | N=CC([SiH3])C/C=C\C(=O)O | 145 | -38
C=NCC(Cl)/N=C(\O)C#N | C=NCC(O)(C#N)/N=C\Cl | 172 | 35
C=CCN/C=C/CC#N | C=CCC(C=N)CC#N | 153 | -29
C=CCN/C=C/OC | C=CCC(C=N)OC | 134 | -42